Calculated reactions (gas phase, no zero-point energy; relative to separate molecules; closed-shell steps only)

Reactant: N[C@@]12C[C@@H]1C=N2.O=C1CC(S)O1
Product: O[C@@]1(N[C@@]23C[C@@H]2C=N3)C[C@@H](S)O1
Barrier: 39.2 ± 0.9 kcal/mol

* * *

Reactant: CCC(N)N(C)CS
Product: CCC(N)[NH+](C)C[S-]
Barrier: 27.5 ± 0.6 kcal/mol

Reactant: CCC(N)N(C)CS
Product: C=NC.CCC=[NH2+].[SH-]
Barrier: 86.0 ± 2.1 kcal/mol

* * *

Reactant: COCC(C)(C)NN(C)CO
Product: C=O.CNNC(C)(C)COC
Barrier: 41.1 ± 0.8 kcal/mol

* * *

Reactant: CCCNC#CO
Product: C[C@@H]1CN[C][C@H]1O
Barrier: 45.2 ± 0.5 kcal/mol

Reactant: CCCNC#CO
Product: C[C@@H]1CN[C][C@@H]1O
Barrier: 45.8 ± 0.5 kcal/mol

Reactant: CCCNC#CO
Product: CCC[NH+]=C=C[O-]
Barrier: 53.3 ± 0.5 kcal/mol

Reactant: CCCNC#CO
Product: O[C]C1CCCN1
Barrier: 59.7 ± 0.5 kcal/mol

Reactant: CCCNC#CO
Product: CCC/N=C\[C]O
Barrier: 73.9 ± 0.5 kcal/mol